Computed reactions, easiest found (electronic energies, gas phase; reactants and products apart; ±0.6 kcal/mol)

Reactant: CCC=C=CO.COC1=C(Cl)C1
Product: CC/C=C\[C@H](O)[C@]1(Cl)C=C1OC
Reaction energy: -45.8 kcal/mol
Barrier: 34.0 kcal/mol

Reactant: O=CSC#CCCBr
Product: S=C=CCCBr.[C-]#[O+]
Reaction energy: -8.6 kcal/mol
Barrier: 30.5 kcal/mol

Reactant: O=CSC#CCCBr
Product: O=CC(=C=S)CCBr
Reaction energy: -15.6 kcal/mol
Barrier: 35.4 kcal/mol

Reactant: O=CSC#CCCBr
Product: S=COC#CCCBr
Reaction energy: 22.2 kcal/mol
Barrier: 58.9 kcal/mol

Reactant: O=CSC#CCCBr
Product: Br.C=CC#CSC=O
Reaction energy: 18.8 kcal/mol
Barrier: 59.7 kcal/mol

Reactant: O=CSC#CCCBr
Product: O=CBr.S=C=C1CC1
Reaction energy: 26.2 kcal/mol
Barrier: 66.9 kcal/mol

Reactant: S=C(Cl)[C@@H]1[C@H]2C[C@H]21
Product: ClC1=C[C@H]2C[C@@H]2S1
Reaction energy: 22.9 kcal/mol
Barrier: 52.3 kcal/mol

Reactant: S=C(Cl)[C@@H]1[C@H]2C[C@H]21
Product: Cl.S=C=C1[C@@H]2C[C@H]12
Reaction energy: 33.0 kcal/mol
Barrier: 53.2 kcal/mol

Reactant: S=C(Cl)[C@@H]1[C@H]2C[C@H]21
Product: S=C=C[C@H]1C[C@H]1Cl
Reaction energy: -10.1 kcal/mol
Barrier: 66.3 kcal/mol

Reactant: S=C(Cl)[C@@H]1[C@H]2C[C@H]21
Product: S/C(Cl)=C1/[C@@H]2C[C@H]12
Reaction energy: 13.0 kcal/mol
Barrier: 67.5 kcal/mol